Lowest calculated barriers found (gas phase, electronic energies; reactants and products apart; from a machine-learned potential)

C=C1OC1=C=NN
1. C=C([O-])C#CN=[NH2+]; barrier 64 ± 9 kJ/mol; ΔE = +15 ± 9 kJ/mol

CC1=C(CCl)S1.Oc1ccoc1
1. C[C@@]12S[C@]1(CCl)[C@H]1O[C@@H]2C=C1O; barrier 30 ± 4 kJ/mol; ΔE = -161 ± 4 kJ/mol
2. C[C@@]1([C@]2(O)C=COC2)S/C1=C/Cl; barrier 136 ± 4 kJ/mol; ΔE = -135 ± 4 kJ/mol

C=CC1C=C1N.Cc1csc(Br)c1
1. Br.C=C[C@@H]1C(=N)[C@H]1c1cc(C)cs1; barrier 119 ± 4 kJ/mol; ΔE = -86 ± 4 kJ/mol
2. C=C[C@@H]1C(=N)[C@H]1[C@]1(C)C=C(Br)SC1; barrier 157 ± 4 kJ/mol; ΔE = -73 ± 4 kJ/mol
3. C=CC1C(=N)C1[S+]1C=C(C)[CH-]C1Br; barrier 228 ± 9 kJ/mol; ΔE = +116 ± 4 kJ/mol

OC1(Cl)CCNC1
1. Cl.O=C1CCNC1; barrier 138 ± 2 kJ/mol; ΔE = +32 ± 2 kJ/mol
2. Cl.OC1=CCNC1; barrier 153 ± 2 kJ/mol; ΔE = +84 ± 2 kJ/mol
3. Cl.OC1=CNCC1; barrier 168 ± 2 kJ/mol; ΔE = +84 ± 2 kJ/mol
4. O[C@@H]1CCN[C@@H]1Cl; barrier 255 ± 2 kJ/mol; ΔE = -13 ± 2 kJ/mol
5. ClC1=CNCC1.O; barrier 328 ± 2 kJ/mol; ΔE = +62 ± 2 kJ/mol
6. CNCCC(=O)Cl; barrier 343 ± 2 kJ/mol; ΔE = -1 ± 2 kJ/mol
7. CCNCC(=O)Cl; barrier 345 ± 2 kJ/mol; ΔE = -2 ± 2 kJ/mol